Isomers, calculated energies in kcal/mol (gas phase, electronic energies; best shapes found)

isomer,energy
CC(=O)C(Cl)[SiH2]COOCl,0.0
C[C@@]1(Cl)OOOC[SiH2][C@@H]1Cl,12.9 ± 0.7
C[C@@](Cl)([OH+][O-])[C@@H](Cl)[SiH2]C=O,15.8 ± 0.7

---

isomer,energy
C#CC1=C(S)COCC1,0.0
C=C=C1CCOCC1=S,0.8 ± 0.6
C=CC1=C([S-])C=[O+]CC1,2.8 ± 2.1
C=C=C(CC=O)C(=C)S,3.6 ± 0.6
C=C=C(C=C)C(=S)CO,9.5 ± 0.6

---

isomer,energy
COC/N=C/C(C)C=O,0.0
C/C=C\N=C\OCOC,2.3 ± 0.6
COCO[C@@H]1N=C[C@@H]1C,19.2 ± 0.6

---

isomer,energy
CC(C)C1CCN=N1,0.0
CC(C)C1CC=[NH+][N-]1,22.4 ± 0.6
CC(C)C1=[NH+][N-]CC1,23.1 ± 0.6

---

isomer,energy
CC(=O)/C(P)=C(/C)CO,0.0
CC(=C\O)/C(P)=C(/C)O,6.2 ± 0.6
CC(=O)[C@@]1(P)[C@H](C)[C@@H]1O,7.3 ± 0.6

---

isomer,energy
CC1(O)CC=COC1=O,0.0
CC1=CC(O)COC1=O,2.4 ± 0.4
C=C(C)C(=O)OCC=O,11.3 ± 0.4
C=CCOC(=O)C(C)=O,13.4 ± 0.4
C[C@@]12C[C@@H](COC1=O)O2,14.5 ± 0.4
C[C@]1(C=O)C[C@@H](C=O)O1,34.6 ± 0.4

---

isomer,energy
C[C@@H]1CC=C(N)[C@]1(N)C=O,0.0
C[C@@H]1CCC(=N)[C@]1(N)C=O,1.1 ± 0.7
CC/C=C\C(N)=C(\N)C=O,9.1 ± 0.7
CCC/C=C(/N)C(=N)C=O,17.4 ± 0.7
CC(CC=C=N)/C(N)=C/O,33.4 ± 0.7

---

isomer,energy
C=C[C@@](C)(N)[C@H](C)Br,0.0
C[C@H](Br)[C@@]1(N)C[C@@H]1C,3.2 ± 0.6
C[C@H]1[C@@](C)(N)[C@]1(C)Br,6.3 ± 0.6
C=CC(C)([NH3+])[C-](C)Br,62.8 ± 0.6

---

isomer,energy
C/C=C1/C(=N)[C@@H]1[C@@H](Cl)Br,0.0
CC=C=C1N[C@@H]1[C@@H](Cl)Br,13.1 ± 0.6
C/C=C1/[C@@H]2[C@@H]([C@@H](Cl)Br)N12,14.7 ± 0.6
C/C=C1\[C@@H]2[C@@H]([C@@H](Cl)Br)N12,15.3 ± 0.6

---

isomer,energy
C=C(C)CC(=C)C#N,0.0
C=C=C/N=C(/C)C=C,35.3 ± 0.6
CC1=NC#CCCC1,41.8 ± 0.6
C=C=C=NC1(C)CC1,49.7 ± 0.6